Isomers, calculated energies in kJ/mol (gas phase, electronic energies; best shapes found; ±1.8 kJ/mol)

| isomer | energy |
|---|---|
| N/C(C=O)=C\S | 0 |
| N/C(C=S)=C/O | 51 |
| NC(C=O)C=S | 56 |
| N[C@@]12CO[C@@H]1S2 | 141 |
| NC1=COC1S | 150 |

---

| isomer | energy |
|---|---|
| CC(=O)C(N)C(C)C | 0 |
| C=C(O)C(N)C(C)C | 41 |
| CC(C)[C@@]1(O)C[C@@H]1N | 84 |
| CC(C)[C@@H]1N[C@@]1(C)O | 85 |